Calculated reaction energies (gas phase, no zero-point energy; products apart; closed-shell steps only)

Reactions of C=C(N)[C@H]1C[C@@H](C)SN1

| product | reaction energy (eV) | kind |
|---|---|---|
| CC(=N)[C@H]1C[C@@H](C)SN1 | -0.08 ± 0.03 | [1,3] hydrogen shift |
| C=C(N)C(/C=C/C)NS | 0.79 ± 0.03 |  |
| C=C=N.CC(S)CC=N | 1.51 ± 0.03 |  |
| C=C(N)/C=N/SC(C)C | 0.19 ± 0.03 |  |

Reactions of C#CO[Si@H](C)[C@H](O)F

| product | reaction energy (eV) | kind |
|---|---|---|
| C#CO[SiH](C)C=O.F | 0.53 ± 0.02 | loss of hydrogen fluoride |
| C=C1O[C@H](F)[Si@@H](C)O1 | -1.51 ± 0.02 |  |
| C=[C-]/[O+]=[Si](\C)C(O)F | 1.78 ± 0.09 | [1,4] hydrogen shift |
| C#CO[Si@@]1(C)O[C@@H]1F.[H][H] | 0.95 ± 0.02 | loss of hydrogen |